Calculated reactions, lowest barriers found (gas phase, electronic energies; reactants and products apart; closed-shell steps only)

Cc1con(N)so1
→ CC(=O)C=O.NN=S: activation energy 28 ± 2 kJ/mol, energy change -38 ± 2 kJ/mol
CCC[C@@H](Br)C1=C[C@H](Cl)CC1
→ CCCC(Br)C1=CCC=C1.Cl: activation energy 165 ± 3 kJ/mol, energy change 69 ± 3 kJ/mol
→ CCCC(Br)C1=CC=CC1.Cl: activation energy 191 ± 3 kJ/mol, energy change 67 ± 3 kJ/mol
→ Br.CC/C=C/C1=CC(Cl)CC1: activation energy 211 ± 3 kJ/mol, energy change 72 ± 3 kJ/mol
C=C(CC)C(Br)=C=O
→ CCC1=C(Br)C(=O)C1: activation energy 98 ± 2 kJ/mol, energy change -27 ± 2 kJ/mol
→ C=C1CCC(O)=C1Br: activation energy 287 ± 2 kJ/mol, energy change -86 ± 2 kJ/mol
SC1COC1
→ OCC1CS1: activation energy 244 ± 1 kJ/mol, energy change -68 ± 2 kJ/mol
→ C=CS.C=O: activation energy 284 ± 2 kJ/mol, energy change 36 ± 2 kJ/mol
→ COCC=S: activation energy 299 ± 2 kJ/mol, energy change -1 ± 1 kJ/mol
→ S[C-]1C[OH+]C1: activation energy 348 ± 1 kJ/mol, energy change 327 ± 1 kJ/mol
NOC1CNCCCO1
→ C=CCOC(CN)ON: activation energy 289 ± 3 kJ/mol, energy change 56 ± 3 kJ/mol
→ C=CCNCC(O)ON: activation energy 304 ± 3 kJ/mol, energy change 26 ± 3 kJ/mol
→ NO[C-]1C[NH2+]CCCO1: activation energy 322 ± 3 kJ/mol, energy change 295 ± 3 kJ/mol
→ NO/C=C\NCCCO: activation energy 334 ± 3 kJ/mol, energy change 55 ± 3 kJ/mol
→ CCCNCC(=O)ON: activation energy 398 ± 3 kJ/mol, energy change -76 ± 3 kJ/mol
→ C=NCC(ON)OCC: activation energy 439 ± 3 kJ/mol, energy change 52 ± 3 kJ/mol
C=CC/C(C)=N/C=N
→ C=CCC(=C)/N=C\N: activation energy 126 ± 2 kJ/mol, energy change -4 ± 2 kJ/mol
→ C[C@@]12C[C@H]1CNC=N2: activation energy 199 ± 2 kJ/mol, energy change 118 ± 2 kJ/mol
→ C=C/C=C(\C)NC=N: activation energy 256 ± 2 kJ/mol, energy change -20 ± 2 kJ/mol
→ C[C@@H]1C[C@@]1(C)N=C=N: activation energy 277 ± 3 kJ/mol, energy change 6 ± 2 kJ/mol
→ C=CCC1CNC=N1: activation energy 308 ± 9 kJ/mol, energy change -42 ± 2 kJ/mol
NNCC1C=CC1
→ C=C/C=C/CNN: activation energy 148 ± 2 kJ/mol, energy change -51 ± 2 kJ/mol
→ C=C/C=C\CNN: activation energy 175 ± 2 kJ/mol, energy change -40 ± 2 kJ/mol
→ C1NN[C@H]2C[C@@H]1C2: activation energy 259 ± 9 kJ/mol, energy change -50 ± 2 kJ/mol
→ N.N=CC1C=CC1: activation energy 310 ± 2 kJ/mol, energy change -56 ± 2 kJ/mol
C=CC(C=C)=C(C)N
→ C=C/C(=C/C)C(C)=N: activation energy 120 ± 2 kJ/mol, energy change -11 ± 2 kJ/mol
→ C=C/C(=C\C)C(C)=N: activation energy 252 ± 3 kJ/mol, energy change -6 ± 2 kJ/mol
CN(CO)CON
→ C=O.CNCON: activation energy 179 ± 2 kJ/mol, energy change 74 ± 2 kJ/mol
→ CN(CO)C[NH2+][O-]: activation energy 240 ± 9 kJ/mol, energy change 71 ± 2 kJ/mol
→ C=NCON.CO: activation energy 407 ± 2 kJ/mol, energy change 96 ± 2 kJ/mol
CCONC#N.CCOON
→ CCONC(=N)NOOCC: activation energy 204 ± 3 kJ/mol, energy change -87 ± 3 kJ/mol
C/C(O)=C/P(C)OF
→ C/C(O)=C/OP(C)F: activation energy 65 ± 2 kJ/mol, energy change -409 ± 2 kJ/mol
CC([SiH3])/C(CN)=N\S
→ CC([SiH3])/C(CN)=[NH+]\[S-]: activation energy 200 ± 2 kJ/mol, energy change 1 ± 2 kJ/mol
→ CC1[SiH2]SN=C1CN.[H][H]: activation energy 206 ± 2 kJ/mol, energy change -15 ± 2 kJ/mol
→ CC/C(CN)=N\S[SiH3]: activation energy 248 ± 2 kJ/mol, energy change -62 ± 2 kJ/mol
→ CC([SiH3])/C(=C\N)NS: activation energy 268 ± 2 kJ/mol, energy change 34 ± 2 kJ/mol
→ CC[SiH3].NCC#[N+][S-]: activation energy 270 ± 2 kJ/mol, energy change 112 ± 2 kJ/mol